[1,3] hydrogen shift, calculated barrier and reaction energy (electronic energies, gas phase; closed-shell steps only)

(barrier, reaction energy; kJ/mol)
FNC(=S)N[SiH3] → F/N=C(/S)N[SiH3]: 123 ± 2, 10 ± 2
CC(=O)ONC(=S)NCl → CC(=O)ON/C(S)=N\Cl: 125 ± 3, 12 ± 3
C[Si](C)(C)NC(=S)NF → C[Si](C)(C)N/C(S)=N\F: 130 ± 3, 22 ± 3
S=C(NBr)Nc1ccc(Cl)cc1 → S/C(=N/Br)Nc1ccc(Cl)cc1: 131 ± 4, 34 ± 4
FC(F)(F)NC(=S)NC1CO1 → FC(F)(F)/N=C(/S)NC1CO1: 142 ± 3, 38 ± 3
N#CCNC(N)=S → N#CC/N=C(\N)S: 151 ± 2, 50 ± 2
CC(=O)CNC(=S)NCF → CC(=O)CN/C(S)=N\CF: 172 ± 3, 78 ± 3
CNC(=S)NSC → C/N=C(/S)NSC: 177 ± 2, 76 ± 2
CS(=O)NC(=S)NC#N → C[S+](O)/N=C(/[S-])NC#N: 180 ± 3, 71 ± 3
O=CNC(=S)NC=O → O=C/N=C(/S)NC=O: 182 ± 2, 71 ± 2
NC(=S)Nc1ccco1 → [NH3+]/C([S-])=N/c1ccco1: 185 ± 3, 103 ± 3
C#CCNC(=S)NC(C)C → C#CC/N=C(\[S-])[NH2+]C(C)C: 187 ± 3, 94 ± 3
CNC(=S)NCC(=O)O → C[NH2+]/C([S-])=N/CC(=O)O: 191 ± 3, 109 ± 3
Nc1ccc(NC(=S)NCC(=O)O)cc1 → Nc1ccc(/N=C(\[S-])[NH2+]CC(=O)O)cc1: 199 ± 4, 115 ± 4
NC(=S)NCc1ccccc1 → N=C([S-])[NH2+]Cc1ccccc1: 199 ± 3, 108 ± 3
NC(=S)Nc1ccccc1 → N=C([S-])[NH2+]c1ccccc1: 209 ± 3, 128 ± 3
CC(=C=CO)C(C)(O)N=O → C/C(=C/C=O)C(C)(O)N=O: 210 ± 3, -84 ± 3
NC(=S)NC(F)F → N=C([S-])[NH2+]C(F)F: 220 ± 2, 141 ± 2
NC(=S)NB(O)O → [NH3+]C(=S)N=[B-](O)O: 221 ± 2, 149 ± 2
CS(=O)NC(N)=S → [CH2-][S+](O)NC(N)=S: 231 ± 2, 143 ± 2
NC1=N[SiH2]1 → N=C1N[SiH2]1: 240 ± 1, 25 ± 1
C/C(N)=C(\F)Br → CC(=N)C(F)Br: 243 ± 2, -22 ± 2
CNC1(C)CNCC(=O)O1 → CNC1(C)CNC=C(O)O1: 306 ± 3, 76 ± 3
NCCCC(=O)CCCl → NCC/C=C(\O)CCCl: 315 ± 3, 51 ± 3
NNC1(S)CSCC1=O → NNC1(S)CSC=C1O: 337 ± 3, 47 ± 3